Computed activation energies (gas phase, electronic energies; relative to separate molecules; closed-shell steps only; from a machine-learned potential, ±4 kJ/mol)

reactant: C1NSC[C:2]1=[NH:1].S=CC1CN1[NH2:3]
product: S=C[C@H]1CN1[NH:3][C@@:2]1([NH2:1])CNSC1
bonds: broken N3–H4; formed N1–H4, C2–N3
barrier: 184 kJ/mol